Addition, calculated barrier and reaction energy (gas phase, electronic energies; relative to separate molecules; closed-shell steps only; ±0.8 kcal/mol)

barrier, reaction energy in kcal/mol
NN1C/C1=C\O.O=C/C=C1\CS1 | NN1C[C@]1(C=O)[C@@]1(CC=O)CS1 | 21.0 | -49.0
C=C(S)C(O)Br.C=C1CN(O)C1 | OC(Br)C(=S)CCC1CN(O)C1 | 25.2 | -30.3
C=CCC1CP1.O=C=C=CCl | C[C@H](C[C@@H]1CP1)C(=O)C#CCl | 30.2 | -22.4
C#CC(C)N=C.C=C1C=CC1F | C=NC(C)=C=C[C@]1(C)C=C[C@H]1F | 35.0 | -31.0
CC#CC(O)O.NCC(=O)S | C=C=C(C(O)O)C(O)(S)CN | 38.7 | -8.8
CC(S)OC=N.CO/C=C(/C)Br | CO[C@H](S[C@H](C)OC=N)[C@@H](C)Br | 39.3 | -22.2
C=NC(=O)O.FC1=CC2CN12 | OC(O)=NCC12C=C(F)N1C2 | 39.4 | -14.9
C/N=N/C(F)=S.COCNO | COC(NO)N(C)/N=C(/F)S | 40.6 | -24.1
CO/N=C(/N)O.PCS/C=C/S | CO/N=C(/N)OC(CS)SCP | 40.6 | -5.0
C=CCPC=C.CCO[SiH2]O | C=CCPCCO[SiH2]OCC | 53.5 | -12.2